Calculated reactions (gas phase, electronic energies)

Reactions of CO/C(N)=N\N

| product | barrier (kcal/mol) | kind |
|---|---|---|
| COC(=N)NN | 44.9 ± 0.4 | [1,3] hydrogen shift |
| C[NH2+]/N=C(/N)[O-] | 47.3 ± 2.0 | [1,4] shift of a group |
| CO.N=C=NN | 58.1 ± 0.4 | loss of methanol |

---

Reactions of CC(=N)C(=S)C#N

| product | barrier (kcal/mol) | kind |
|---|---|---|
| CC#N.N=C=C=S | 53.2 ± 0.5 |  |
| C=C([NH-])C(=[SH+])C#N | 61.6 ± 2.1 | [1,4] hydrogen shift |
| CC1=NC1(S)C#N | 68.2 ± 0.5 |  |
| CC1=NC(=N)C1=S | 85.3 ± 2.1 |  |